Computed reactions and their energies (gas phase, electronic energies; products apart; from a machine-learned potential, ±0.02 eV)

Start: BrC1=COCNCC1

| product | reaction energy (eV) |
|---|---|
| C=NCCC(Br)C=O | 0.00 |
| O=CC1(Br)CCNC1 | -0.55 |
| C=NCOCC(=C)Br | 0.82 |
| C=C/C(Br)=C\OCN | 0.41 |
| Br.C1=CCNCOC=1 | 2.09 |
| C=NCO/C=C(\C)Br | 0.71 |